Isomers by computed energy, kcal/mol (gas phase, electronic energies; best shapes found)

C=C(O)c1ccco1 < O=CCC1=CC(=O)C1 < CC(=O)C#CCC=O < C=C(O)C#CCC=O < C=C(O)C#C/C=C/O < C=C1O/C1=C/CC=O < C=C(O)C1=C=CCO1
0.0, 15.5 ± 0.3, 25.2 ± 0.3, 34.9 ± 0.3, 38.4 ± 0.3, 53.3 ± 0.3, 61.1 ± 0.3

C/C=C(C)/C(O)=P\C < CCC1(C)C(=O)P1C < C=C(CC)/C(O)=P\C
0.0, 1.7 ± 0.6, 1.8 ± 0.6

CC1=C(C#N)CC1=O < C=C1C(=O)CC1=C=N < CC1=C(O)C=C1C#N
0.0, 28.5 ± 0.6, 45.4 ± 0.6

CCC1=CC=C(S)OC=C1 < CC/C(=C/C=O)CC=C=S < CCC1=C=COC(=S)CC1 < CCC(=C=CO)CC=C=S < CCC1=C=COC(S)=CC1
0.0, 6.4 ± 0.7, 21.5 ± 0.7, 30.0 ± 0.7, 32.3 ± 0.7